Lowest calculated barriers found (gas phase, electronic energies; relative to separate molecules; products apart, ions in contact; closed-shell steps only; machine-learned potential)

**COC(C)C/C(Cl)=C(/C)Cl**
→ C=C(Cl)C(C)Cl.C=COC: barrier 61.7 ± 0.7 kcal/mol; ΔE = 24.7 ± 0.7 kcal/mol
→ C=CC/C(Cl)=C(/C)Cl.CO: barrier 70.4 ± 0.7 kcal/mol; ΔE = 19.9 ± 0.7 kcal/mol  (loss of methanol)
→ C=C=C(Cl)CC(C)OC.Cl: barrier 73.8 ± 0.7 kcal/mol; ΔE = 34.8 ± 0.7 kcal/mol  (loss of hydrogen chloride)
→ COC(C)C=C=C(C)Cl.Cl: barrier 74.0 ± 0.7 kcal/mol; ΔE = 30.7 ± 0.7 kcal/mol  (loss of hydrogen chloride)
→ COC1CC(C)=C(Cl)C1.Cl: barrier 85.3 ± 0.8 kcal/mol; ΔE = -0.3 ± 0.7 kcal/mol  (loss of hydrogen chloride)
**C=C(/N=C/C)ON**
→ CC1CC(ON)=N1: barrier 34.3 ± 0.5 kcal/mol; ΔE = -2.3 ± 0.5 kcal/mol  (ring closure (ring of 4))
→ C=C=NCC.N=O: barrier 64.2 ± 0.5 kcal/mol; ΔE = 39.0 ± 2.1 kcal/mol
→ C=C=[N+]=CC.N[O-]: barrier 65.8 ± 2.1 kcal/mol; ΔE = 62.8 ± 2.1 kcal/mol  (dissociation)
**CCO/C(=N\C)OC(C)S**
→ CC=S.CCOC(=O)NC: barrier 10.8 ± 0.7 kcal/mol; ΔE = -5.2 ± 0.7 kcal/mol
→ CC=S.CCO/C(O)=N\C: barrier 50.2 ± 0.7 kcal/mol; ΔE = 16.1 ± 0.7 kcal/mol
→ C.CCO/C(=N\C)OC=S: barrier 94.0 ± 2.1 kcal/mol; ΔE = 19.1 ± 0.7 kcal/mol  (loss of methane)
**O=P(O)(O)OP(=O)(O)OCc1ccc(F)cc1**
→ O=P([O-])(OCc1ccc(F)cc1)O[P+](O)(O)O: barrier 11.3 ± 1.2 kcal/mol; ΔE = 10.9 ± 1.2 kcal/mol  ([1,5] hydrogen shift)
**C/N=C1/CC(=O)N=C(C)O1**
→ C=C=NC.CC(=O)N=C=O: barrier 39.9 ± 0.7 kcal/mol; ΔE = 28.6 ± 0.7 kcal/mol  (retro-[4+2] cycloaddition)
→ CNc1cc(=O)nc(C)o1: barrier 63.0 ± 0.7 kcal/mol; ΔE = -3.1 ± 0.7 kcal/mol  ([1,3] hydrogen shift)
→ C=N[C@]12C[C@@]1(O)N=C(C)O2: barrier 65.9 ± 0.7 kcal/mol; ΔE = 32.7 ± 0.7 kcal/mol
→ C=C1NC(=O)C/C(=N/C)O1: barrier 68.2 ± 0.7 kcal/mol; ΔE = 3.4 ± 0.7 kcal/mol  ([1,3] hydrogen shift)
→ CN=C=CC(=O)NC(C)=O: barrier 74.5 ± 0.7 kcal/mol; ΔE = 10.8 ± 0.7 kcal/mol
→ C/N=c1/cc([O-])[nH+]c(C)o1: barrier 77.8 ± 0.7 kcal/mol; ΔE = 16.8 ± 0.7 kcal/mol  (hydrogen shift)
**CC(C)=C1NSSC1(C)C**
→ CC(C)=C1[NH+]([S-])SC1(C)C: barrier 51.2 ± 2.1 kcal/mol; ΔE = 40.6 ± 0.7 kcal/mol  ([1,2] shift of a group)
→ CC1(C)SSN2C1C2(C)C: barrier 66.8 ± 0.7 kcal/mol; ΔE = 8.4 ± 0.7 kcal/mol
→ C=C(C)/C(=[NH+]\S[S-])C(C)C: barrier 69.9 ± 0.8 kcal/mol; ΔE = 19.0 ± 0.7 kcal/mol
**CC/C(C#N)=C(/C)SC**
→ C.C/C=C(/C#N)C(C)=S: barrier 71.6 ± 0.7 kcal/mol; ΔE = 19.2 ± 0.6 kcal/mol  (loss of methane)
**COCCOPC#N**
→ COCCOP1=CN=1: barrier 65.2 ± 2.1 kcal/mol; ΔE = 17.7 ± 0.6 kcal/mol
→ COCC[OH+]P=C=[N-]: barrier 67.3 ± 0.6 kcal/mol; ΔE = 41.4 ± 0.6 kcal/mol  ([1,2] hydrogen shift)
→ C=COPC#N.CO: barrier 70.5 ± 0.6 kcal/mol; ΔE = 17.5 ± 0.6 kcal/mol  (loss of methanol)
→ COCC[PH](=O)C#N: barrier 72.8 ± 2.1 kcal/mol; ΔE = -19.0 ± 0.6 kcal/mol  ([1,2] shift of a group)
→ COCC1NC#[PH]O1: barrier 81.1 ± 0.6 kcal/mol; ΔE = 35.8 ± 0.6 kcal/mol
**C=C1SSC2=CC12**
→ S=C1C[C@H]2C(=S)[C@@H]12: barrier 35.2 ± 2.1 kcal/mol; ΔE = -12.0 ± 0.5 kcal/mol  ([3,3] sigmatropic shift)
→ C=C=S.S=C1C=C1: barrier 37.1 ± 0.5 kcal/mol; ΔE = 21.5 ± 0.5 kcal/mol  (retro-[4+2] cycloaddition)
**C/N=C(\CCBr)ONC**
→ C=N.CNC(=O)CCBr: barrier 34.0 ± 0.7 kcal/mol; ΔE = -33.7 ± 0.6 kcal/mol
→ C/N=C(/O)CCBr.C=N: barrier 56.8 ± 0.6 kcal/mol; ΔE = -19.2 ± 0.6 kcal/mol
→ Br.C=C/C(=N\C)ONC: barrier 62.7 ± 0.7 kcal/mol; ΔE = 21.2 ± 0.7 kcal/mol  (loss of hydrogen bromide)
**N#C[C@H](N)[C@@H](S)Cl**
→ Cl.N#C/C(N)=C/S: barrier 46.3 ± 0.5 kcal/mol; ΔE = 7.7 ± 0.5 kcal/mol  (loss of hydrogen chloride)
→ Cl.N#CC(N)C=S: barrier 47.2 ± 0.5 kcal/mol; ΔE = 17.2 ± 0.5 kcal/mol  (loss of hydrogen chloride)
→ N=C=CN.S=CCl: barrier 55.3 ± 0.5 kcal/mol; ΔE = 49.6 ± 0.5 kcal/mol
→ N=C1S[C@@H](Cl)[C@H]1N: barrier 59.7 ± 0.5 kcal/mol; ΔE = 4.2 ± 0.5 kcal/mol
→ N#C[C@@H](S)[C@H](N)Cl: barrier 61.0 ± 0.5 kcal/mol; ΔE = -5.0 ± 0.5 kcal/mol
→ N#CCN.S=CCl: barrier 92.7 ± 0.5 kcal/mol; ΔE = 20.8 ± 0.5 kcal/mol
**C=COCCCl.CCC1COP1**
→ CCC1COP1CCOCCCl: barrier 29.7 ± 0.9 kcal/mol; ΔE = -23.5 ± 0.8 kcal/mol  (addition)